[1,2] shift of a group: 10 computed examples (gas phase, electronic energies; closed-shell steps only; machine-learned potential)

(barrier; eV)
O=[N+]([O-])CC(O)(O)O | O=NOCC(O)(O)O | 2.91 ± 0.02
O=[N+]([O-])CC(O)O | O=NOCC(O)O | 2.95 ± 0.02
O=[N+]([O-])CC(O)(O)Cl | O=NOCC(O)(O)Cl | 2.97 ± 0.02
CC(=O)OC(O)(O)C[N+](=O)[O-] | CC(=O)OC(O)(O)CON=O | 3.05 ± 0.03
O=[N+]([O-])CC(O)(O)OC(F)(F)F | O=NOCC(O)(O)OC(F)(F)F | 3.02 ± 0.04
Cn1[c-][n+](C)cc1Oc1ccccc1 | Cc1nc(Oc2ccccc2)cn1C | 2.53 ± 0.04
CB1CCCN=C1C | C[B-]1(C)C#[N+]CCC1 | 2.27 ± 0.03
O/C(S)=C(\F)Cl | O[C]C(F)(S)Cl | 2.65 ± 0.02
N=C1OC2N1NCP2O | N=C1[N-][NH+]2CP(O)C2O1 | 2.24 ± 0.09
CP(C)C(C)(O)O | CC(O)=P(C)(C)O | 2.62 ± 0.02